[1,3] hydrogen shift: 25 computed examples (electronic energies, gas phase; closed-shell steps only; machine-learned potential)

barrier, reaction energy in eV
C=CNC(=N)N(CC)CC>>C/C=N/C(=N)N(CC)CC  2.87 ± 0.03  -0.15 ± 0.03
CCC(C)(CC)C(C)=S>>C=C(S)C(C)(CC)CC  2.53 ± 0.03  0.22 ± 0.03
C/[N+]([O-])=C/Cc1ccccc1>>[CH2-]/[N+](O)=C/Cc1ccccc1  2.38 ± 0.03  1.64 ± 0.03
C/[N+]([O-])=C\Br>>[CH2-]/[N+](O)=C\Br  2.36 ± 0.02  1.35 ± 0.02
C=CSCCC(C)=S>>C=CSCCC(=C)S  2.65 ± 0.03  0.22 ± 0.02
CC(=N)C/N=C/N>>C=C(N)C/N=C/N  3.07 ± 0.02  0.16 ± 0.02
CC(=O)C/C=[N+](\C)[O-]>>[CH2-]/[N+](O)=C\CC(C)=O  2.27 ± 0.02  1.31 ± 0.02
C=COC(=C=C(C)C)CN=O>>C=COC(=C=C(C)C)/C=N/O  2.68 ± 0.03  -0.72 ± 0.03
CP/C=C\CCN>>C/P=C\CCCN  3.29 ± 0.02  0.00 ± 0.02
CC(=O)P(O)O>>CC(=O)P([O-])[OH2+]  1.80 ± 0.02  1.22 ± 0.02
CC/C(CN)=N/S>>C/C=C(\CN)NS  2.86 ± 0.02  0.23 ± 0.02
C=CNC(=N)N(CC)CC>>C=C[N-]C(=N)[NH+](CC)CC  1.69 ± 0.03  0.91 ± 0.03
CS[C@@H](C)[C@@H](Br)CN>>CSC(C)[C-](Br)C[NH3+]  2.76 ± 0.02  2.54 ± 0.02
C/[N+]([O-])=C/CCO>>[CH2-]/[N+](O)=C/CCO  2.52 ± 0.02  1.58 ± 0.02
C/[N+]([O-])=C/S>>[CH2-]/[N+](O)=C/S  2.55 ± 0.02  1.75 ± 0.02
COCCO[SiH2]C(=O)O>>COCCO[SiH]=C(O)O  2.85 ± 0.03  1.67 ± 0.03
CC(=O)CO[SiH2]N(C)C>>C=C(O)CO[SiH2]N(C)C  2.99 ± 0.03  0.50 ± 0.03
CS(=O)(=O)CO[SiH2]CN>>CS(=O)(O)=CO[SiH2]CN  2.93 ± 0.03  2.39 ± 0.03
CS/C=[N+](\C)[O-]>>CS[C]N(C)O  1.83 ± 0.02  0.67 ± 0.02
CP1CC1C=O>>CP1C/C1=C/O  2.95 ± 0.02  0.79 ± 0.02
CC1=NC(C)CP1C(=O)Cl>>C=C1NC(C)CP1C(=O)Cl  3.11 ± 0.03  0.33 ± 0.03
Nc1ccc([SiH2]OCC2CO2)cc1>>N=C1C=CC([SiH2]OCC2CO2)=CC1  3.59 ± 0.04  1.29 ± 0.04
CC(=O)CO[SiH2]S(C)=O>>CC(=O)CO[SiH-][S+](C)O  1.66 ± 0.03  0.76 ± 0.03
CS(=O)(=O)CO[SiH2]CCO>>CS(=O)(O)=CO[SiH2]CCO  3.12 ± 0.03  2.42 ± 0.03
NC(=O)CO[SiH2]CCl>>N=C(O)CO[SiH2]CCl  2.08 ± 0.02  0.51 ± 0.02